Calculated reactions (electronic energies, gas phase; from a machine-learned potential, ±0.8 kcal/mol)

reactant: CO/[C:1](=C(/C=[O:2])CCl)C([OH:3])[SH:4]
product: CO[C@@:1]1(/C(=C\[OH:2])CCl)[C@H]([OH:3])[S:4]1
bonds: broken O3–H5, S4–H6; formed C1–S4, O2–H5, O3–H6
barrier: 34.6 kcal/mol

reactant: CO/C(=C(/C=O)CCl)[CH:1]([OH:2])[SH:3]
product: CO/C(=C(/C=O)CCl)[CH:1]=[O:2].[SH2:3]
bonds: broken C1–S3, O2–H4; formed S3–H4
barrier: 48.9 kcal/mol